Calculated reactions (electronic energies, gas phase; closed-shell steps only)

Reactions of C=C(C)[C@H](C)[C@](C)(N)SN

| product | barrier (kcal/mol) |
|---|---|
| C=C(C)C(C)C(C)=N.NS | 53 ± 1 |
| C=C(C)CC.CC(=N)SN | 96 ± 1 |

* * *

Reactions of CC(O)CC1=[PH]2NC12O

| product | barrier (kcal/mol) |
|---|---|
| C[C@H](O)C[C@@H]1PNC1=O | 28 ± 1 |
| CC(O)CC(=P)C(=N)O | 29 ± 1 |
| C[C@H](O)C[C@@H]1[P-][NH+]=C1O | 40 ± 1 |
| CC(O)CC(=C=O)PN | 52 ± 1 |
| C[C@H](O)C[C@H]1PNC1=O | 60 ± 1 |
| C=C1PNC1O.CC=O | 60 ± 1 |

* * *

Reactions of C/C(O)=C\C1(C)CO1

| product | barrier (kcal/mol) |
|---|---|
| CC(=O)/C=C(\C)CO | 52 ± 1 |
| CC(=O)/C=C(/C)CO | 53 ± 1 |
| C/C(C=O)=C/C(C)O | 54 ± 1 |
| C=C(/C=C(\C)O)CO | 57 ± 1 |
| CC(=O)CC1(C)CO1 | 57 ± 1 |

* * *

Reactions of CC1=C2[C@H](C)[C@]12Br

| product | barrier (kcal/mol) |
|---|---|
| CC1=C(Br)[C@H]2C[C@@H]12 | 38 ± 1 |
| Br.CC1=C2C(C)=C12 | 51 ± 1 |

* * *

Reactions of C=C(S)[C@H]1[SiH2]OC[C@@H]1C

| product | barrier (kcal/mol) |
|---|---|
| CC(=S)[C@H]1[SiH2]OC[C@@H]1C | 51 ± 1 |
| C=C1CC(C)CO[SiH2]S1 | 62 ± 1 |

* * *

Reactions of C1=CN(C2CC2)CC1

| product | barrier (kcal/mol) |
|---|---|
| C=CCN1C=CCC1 | 66 ± 1 |
| C1=CC1.C1=NCCC1 | 72 ± 1 |
| C1=C[NH+](C2[CH-]C2)CC1 | 74 ± 1 |
| C1=CCN=C1.C1CC1 | 78 ± 2 |

* * *

Reactions of CP(C)(=O)CC(O)CC(=O)O

| product | barrier (kcal/mol) |
|---|---|
| CP1(C)(O)CC(CC(=O)O)O1 | 34 ± 1 |
| CP(C)(=O)CC(O)C=C(O)O | 41 ± 1 |
| C=P(C)(C)O.O=CCC(=O)O | 51 ± 1 |
| CP(C)(O)=CC(O)CC(=O)O | 63 ± 1 |
| CC(O)CP(C)(C)=O.O=C=O | 86 ± 1 |
| CP1(C)(C(=O)O)CC(O)CO1 | 115 ± 1 |

* * *

Reactions of O=[N+]([O-])CC(O)COP(=O)(O)O

| product | barrier (kcal/mol) |
|---|---|
| C=[N+]([O-])O.O=CCOP(=O)(O)O | 44 ± 1 |
| O=P([O-])(O)O.O=[N+]1CC(O)CO1 | 46 ± 1 |
| C=C(O)COP(=O)(O)O.O=NO | 57 ± 1 |
| O=NOCC(O)COP(=O)(O)O | 61 ± 1 |
| O=P(O)(O)OCC(O)/C=[N+](/[O-])O | 70 ± 1 |